Calculated reactions (gas phase, electronic energies; from a machine-learned potential, ±3 kJ/mol)

# C=C(N)CC(C)(S)N(C)OC
  CON(C)[C@@]1(C)C[C@](C)(N)S1   barrier 109 kJ/mol
  C=C(N)/C=C(\C)N(C)OC.S   barrier 185 kJ/mol  (loss of hydrogen sulfide)
  C=C(N)CC(C)(OC)N(C)S   barrier 240 kJ/mol
  C=NC(C)(S)CC(=C)N.CO   barrier 245 kJ/mol  (loss of methanol)
  [CH-]=C([NH3+])CC(C)(S)N(C)OC   barrier 321 kJ/mol  ([1,3] hydrogen shift)